Easiest computed reactions found for O=C1C=C(OC(F)(F)F)C(=O)N1, by partner (electronic energies, gas phase; reactants and products apart; from a machine-learned potential, ±1 kcal/mol)

| partner | products | barrier (kcal/mol) | reaction energy (kcal/mol) |
|---|---|---|---|
| formonitrile oxide | O=C1NC(=O)[C@@]2(OC(F)(F)F)ON=C[C@@H]12 | 11 | -44 |
| isoprene | CC1=CC[C@@H]2C(=O)NC(=O)[C@]2(OC(F)(F)F)C1 | 18 | -46 |
| vinyl alcohol | CC=O.O=C1C=C(OC(F)(F)F)C(O)=N1 | 22 | +11 |
| hydrogen chloride | O=C1NC(O)(Cl)C=C1OC(F)(F)F | 23 | +5 |
| hydrogen cyanide | N=COC1=NC(=O)C=C1OC(F)(F)F | 37 | +20 |
| ammonia | NC1(O)NC(=O)C=C1OC(F)(F)F | 40 | -2 |